Isomers, calculated energies in kcal/mol (gas phase, electronic energies; best shapes found; machine-learned potential, ±0.8 kcal/mol)

| isomer | energy |
|---|---|
| O=S1(=O)CCC=C1OC(F)(F)F | 0 |
| O=S1(=O)[C@@H]2CC[C@@]21OC(F)(F)F | 37 |
| O=S1(O)=CCC=C1OC(F)(F)F | 44 |
| O=S1(=O)CC[C-]=C1[OH+]C(F)(F)F | 98 |